[1,4] shift of a group, calculated barrier (gas phase, electronic energies; closed-shell steps only; from a machine-learned potential)

barrier in eV
- CC1=CC(C)COS1 → CC(=S=O)[C@H]1C[C@@H]1C: 2.25 ± 0.09
- CSCP(C)(C)=O → CO[P+](C)(C)C[S-]: 3.28 ± 0.02
- CO[C@](C)(CN)[C@H](N)Br → C[NH2+]C[C@@](C)([O-])[C@H](N)Br: 3.00 ± 0.03
- CP(C)(=O)CS(C)(=O)=O → CO[P+](C)(C)CS(=O)[O-]: 3.66 ± 0.03